Computed reactions, easiest found (gas phase, electronic energies; products apart; closed-shell steps only; from a machine-learned potential)

product, reaction energy, barrier (kJ/mol)

Reactions of N[C@H]1C=C[C@@H]2O[C@]12Cl
N/C=C/C=C\C(=O)Cl	-113 ± 2	111 ± 2
N[C@H]1[C@@H]2C=CO[C@]12Cl	21 ± 2	208 ± 9  ([1,3] shift of a group)
N[C@H]1[C@H]2C=C[C@]1(Cl)O2	74 ± 2	214 ± 3  ([1,3] shift of a group)
NC1=CC=COC1Cl	-82 ± 2	272 ± 2
NC1=C(Cl)C(O)C=C1	-72 ± 2	294 ± 2

Reactions of C=C(C)C(S)C(=O)NN
CC1(C)SC1/C(O)=N/N	6 ± 3	256 ± 3
C[C@H]1CN(N)C(=O)[C@H]1S	-62 ± 3	268 ± 9
C=C(C)CS.NN=C=O	111 ± 3	364 ± 3
C=C(C)C=S.NNC=O	91 ± 3	365 ± 3

Reactions of CC(C)C1=C=CCCC1
C#CC(=C)C(C)C.C=C	81 ± 2	203 ± 2  (retro-[4+2] cycloaddition)
C=CCC=C=CC(C)C	-19 ± 2	233 ± 2
CC(C)C1=C2CC2CC1	32 ± 2	239 ± 2
CC(C)C1=C[C@H]2CC[C@@H]12	-24 ± 2	505 ± 2

Reactions of CC/C=C(C=N)/C(C)=N/C
CCC1NC=C1/C(C)=N/C	56 ± 3	187 ± 3  (ring closure (ring of 4))
C/C=C/C1(/C(C)=N/C)CN1	60 ± 3	297 ± 9
C#N.CC/C=C/C(C)=N/C	40 ± 3	452 ± 9  (loss of hydrogen cyanide)

Reactions of C1=CCNNC=1
C#CC=N.C=N	-34 ± 2	120 ± 2  (retro-[4+2] cycloaddition)

Reactions of CC(=O)C1=CCN=C1N
CC(=O)C1=C(N)N=CC1	-4 ± 3	117 ± 3  ([1,5] hydrogen shift)
CC(=O)c1cc[nH]c1N	-41 ± 3	164 ± 3  ([1,5] hydrogen shift)
CC(=O)C1=CCNC1=N	27 ± 3	239 ± 3  ([1,3] hydrogen shift)